Calculated barriers (gas phase, no zero-point energy; closed-shell steps only; from a machine-learned potential, ±2 kJ/mol)

CC1=C(F)CC(O)N1
1. C/C(N)=C(\F)CC=O; Ea = 164 kJ/mol
2. CC(=N)C(F)CC=O; Ea = 190 kJ/mol
3. Cc1[nH]ccc1F.O; Ea = 225 kJ/mol
4. CC1=C(F)CC=N1.O; Ea = 228 kJ/mol
5. C=C(F)[C-](C)/[NH+]=C\O; Ea = 236 kJ/mol
6. CC1=[NH+][C-](O)CC1F; Ea = 271 kJ/mol
7. C=C(F)C(C)NC=O; Ea = 273 kJ/mol

C[C@@H]1NN=C2OCC[C@@H]2O1
1. C/C=N/N=C1/OCCC1O; Ea = 192 kJ/mol
2. CC=O.N=NC1=CCCO1; Ea = 209 kJ/mol
3. C=CO[C@H]1CCO[C@@H]1N=N; Ea = 313 kJ/mol
4. CC(O)N/N=C1\C=CCO1; Ea = 321 kJ/mol

S=C1OCC(Cl)O1
1. O=CCOC(=S)Cl; Ea = 223 kJ/mol
2. O=C=S.O=CCCl; Ea = 227 kJ/mol
3. Cl.S=c1occo1; Ea = 233 kJ/mol
4. CC(=O)Cl.O=C=S; Ea = 281 kJ/mol
5. O=CC(Cl)OC=S; Ea = 375 kJ/mol